Calculated reaction energies (electronic energies, gas phase; from a machine-learned potential, ±0.5 kcal/mol)

**N#Cc1cc[nH]n1**

| product | reaction energy (kcal/mol) |
|---|---|
| N#Cc1ccn[nH]1 | 0.9 |
| N#CC1=CCN=N1 | 29.0 |
| N#CC1=N[NH2+][C-]=C1 | 74.5 |